Isomers by computed energy, kcal/mol (electronic energies, gas phase; best shapes found; ±0.6 kcal/mol)

O=P(O)(O)OCc1ccncc1  0
O=P1(O)OCC2C=CN=CC2O1  26
C=C1C=CN=CC1OP(=O)(O)O  30
O=P([O-])(O)[OH+]Cc1ccncc1  30

C#C/C(=C/C)C(=N)C=O  0
C#C/C(C=C)=C1/CON1  55
C#C/C(=C/C)C1=CON1  56

CC1(CCC(=O)O)NC=C1Br  0
C[C@]1(C[C@@H](O)C=O)NC=C1Br  24
C[C@]1(C[C@H](O)C=O)NC=C1Br  25
C/C(C[C@H]1O[C@@H]1O)=C(/Br)C=N  25
C[C@]1(C[C@H]2O[C@@H]2O)NC=C1Br  41

CN(C)COP(=O)(O)O  0
CN1COP(O)(O)(O)C1  27
CN(C)C[OH+]P(=O)([O-])O  30
CN(C)COP(=O)([O-])[OH2+]  32

CS(=O)/C([O-])=C/CC#N  0
CS(=O)/C=C(\[O-])CC#N  1
[CH2-][S+](O)/C=C(\[O-])CC#N  25
C=C=N/C([O-])=C/S(C)=O  29
C[S+](O)/[C-]=C(\[O-])CC#N  49